Loss of hydrogen fluoride, calculated (gas phase, no zero-point energy; products apart; closed-shell steps only; ±3 kJ/mol)

(reaction energy; kJ/mol)
C[C@](F)(C=O)[C@@H](N)OO | C=C(C=O)C(N)OO.F | 57
O=C(F)/C(CP)=N\O | F.O=C=C(CP)N=O | 149
O=C1O[C@H](O)[C@@H]1CF | C=C1C(=O)OC1O.F | 64
CCC(=O)C(C)(F)CBO | CCC(=O)/C(C)=C\BO.F | 65
C=CC(O/C=C/CF)C(F)(F)F | C=CC(O/C=C/CF)=C(F)F.F | 114
CCC(F)(C#N)NCN | CC/C(C#N)=N/CN.F | 44